Computed activation energies (gas phase, no zero-point energy; relative to separate molecules; from a machine-learned potential)

Reactant: C=P(C)(C)C.CSCCBr
Product: CSCC(Br)P(C)(C)(C)C
Barrier: 23.3 ± 0.7 kcal/mol

Reactant: C=P(C)(C)C.CSCCBr
Product: CP(C)C.CSCC(C)Br
Barrier: 53.4 ± 0.7 kcal/mol

Reactant: C=P(C)(C)C.CSCCBr
Product: CCP(C)(C)(C)SCCBr
Barrier: 63.8 ± 0.8 kcal/mol

Reactant: C#CCC(C)Br.O=[N+]([O-])O
Product: CC(Br)CC1=CON(O)O1
Barrier: 32.0 ± 0.7 kcal/mol

Reactant: C#CCC(C)Br.O=[N+]([O-])O
Product: C=C(CC(C)Br)O[N+](=O)[O-]
Barrier: 44.2 ± 0.7 kcal/mol

Reactant: C#CCC(C)Br.O=[N+]([O-])O
Product: C#C[C@H](ON(O)O)[C@@H](C)Br
Barrier: 57.4 ± 2.1 kcal/mol

Reactant: C#CC(C)Br.C=[N+](C)[O-]
Product: CC(Br)C1=CCN(C)O1
Barrier: 12.6 ± 0.6 kcal/mol

Reactant: C#CC(C)Br.C=[N+](C)[O-]
Product: CC=C=CON(C)CBr
Barrier: 21.9 ± 0.6 kcal/mol

Reactant: C=[N+](C)[O-].CC(Br)C=O
Product: CC(Br)C(=O)CN(C)O
Barrier: 31.4 ± 0.7 kcal/mol

Reactant: C=[N+](C)[O-].CC(Br)C=O
Product: C=CC=O.CN(O)CBr
Barrier: 34.4 ± 0.7 kcal/mol

Reactant: C=[N+](C)[O-].CC(Br)C=O
Product: CC(C=O)ON(C)CBr
Barrier: 48.2 ± 0.6 kcal/mol

Reactant: C=[N+](C)[O-].CC(Br)C=O
Product: C/C=C/[O-].C=[N+]=O.CBr
Barrier: 68.7 ± 2.1 kcal/mol

Reactant: C=[N+](C)[O-].CC(Br)C=O
Product: C/C=C/OC.C=[N+]=O.[Br-]
Barrier: 71.0 ± 2.1 kcal/mol